Easiest reactions found, calculated (electronic energies, gas phase; reactants and products apart; machine-learned potential, ±2 kJ/mol)

C#N.O[SiH2]Cl
- O[SiH2]/N=C\Cl: Ea = 155 kJ/mol, reaction energy 24 kJ/mol
- C=N[SiH](O)Cl: Ea = 200 kJ/mol, reaction energy -110 kJ/mol  (addition)
- N=CO[SiH2]Cl: Ea = 226 kJ/mol, reaction energy -38 kJ/mol  (addition)
- N#C[SiH](O)Cl.[H][H]: Ea = 240 kJ/mol, reaction energy -22 kJ/mol


C#N.OB(O)[SiH2]Cl
- OB(O)[SiH2]/N=C\Cl: Ea = 126 kJ/mol, reaction energy 27 kJ/mol
- O/C=N\B(O)[SiH2]Cl: Ea = 171 kJ/mol, reaction energy -3 kJ/mol
- N=COB(O)[SiH2]Cl: Ea = 217 kJ/mol, reaction energy -30 kJ/mol  (addition)
- C=N[SiH](Cl)B(O)O: Ea = 227 kJ/mol, reaction energy -108 kJ/mol  (addition)
- Cl.N#C[SiH2]B(O)O: Ea = 275 kJ/mol, reaction energy 59 kJ/mol


C#N.C[Si](C)(C)[SiH2]Cl
- C[Si](C)(C)[SiH2]/N=C\Cl: Ea = 145 kJ/mol, reaction energy 30 kJ/mol
- C=N[SiH](Cl)[Si](C)(C)C: Ea = 203 kJ/mol, reaction energy -105 kJ/mol  (addition)
- C[Si](C)(C)[SiH](Cl)C#N.[H][H]: Ea = 246 kJ/mol, reaction energy -25 kJ/mol
- C.C[Si](C)(C#N)[SiH2]Cl: Ea = 252 kJ/mol, reaction energy -56 kJ/mol
- C/C=N\[Si](C)(C)[SiH2]Cl: Ea = 296 kJ/mol, reaction energy -68 kJ/mol


C#N.C=CC[SiH2]Cl
- C=CC/C=N\[SiH2]Cl: Ea = 104 kJ/mol, reaction energy -67 kJ/mol
- N=CC/C=C/[SiH2]Cl: Ea = 142 kJ/mol, reaction energy -36 kJ/mol  (addition)
- C=CC[SiH](Cl)N=C: Ea = 173 kJ/mol, reaction energy -108 kJ/mol  (addition)
- C=NC/C=C/[SiH2]Cl: Ea = 184 kJ/mol, reaction energy -5 kJ/mol  (addition)
- C=CC/N=C\[SiH2]Cl: Ea = 204 kJ/mol, reaction energy 22 kJ/mol
- N=CC[C@H]1C[Si@@H]1Cl: Ea = 221 kJ/mol, reaction energy 15 kJ/mol